Lowest calculated barriers found (electronic energies, gas phase; products apart, ions in contact; closed-shell steps only)

# CC(=O)OCCl
→ C=O.CC(=O)Cl: barrier 47.0 ± 0.4 kcal/mol, energy change 23.6 ± 0.4 kcal/mol
→ C=C=O.C=O.Cl: barrier 56.0 ± 0.4 kcal/mol, energy change 51.9 ± 0.4 kcal/mol
→ C=C(O)OCCl: barrier 75.8 ± 0.4 kcal/mol, energy change 25.9 ± 0.4 kcal/mol
→ C[C]O.O=CCl: barrier 98.1 ± 0.4 kcal/mol, energy change 74.5 ± 0.4 kcal/mol
→ C=O.CC#[O+].[Cl-]: barrier 107.8 ± 2.0 kcal/mol, energy change 101.1 ± 2.0 kcal/mol

* * *

# CC(=O)OCB(O)O
→ CC1(O)OCB(O)O1: barrier 42.8 ± 0.6 kcal/mol, energy change 12.5 ± 0.6 kcal/mol
→ CC(=O)OB(O)CO: barrier 64.7 ± 0.6 kcal/mol, energy change 10.5 ± 0.6 kcal/mol
→ COC(C)=O.O=BO: barrier 76.3 ± 0.6 kcal/mol, energy change 26.7 ± 0.6 kcal/mol
→ C=C(O)OCB(O)O: barrier 80.3 ± 0.6 kcal/mol, energy change 31.8 ± 0.6 kcal/mol
→ C=C=O.OCB(O)O: barrier 82.8 ± 0.6 kcal/mol, energy change 40.7 ± 0.6 kcal/mol
→ C.O=C1OCB(O)O1: barrier 91.0 ± 0.6 kcal/mol, energy change 10.5 ± 0.6 kcal/mol

* * *

# CC(=O)OCOC(F)(F)F
→ C=O.CC(=O)F.O=C(F)F: barrier 57.7 ± 0.7 kcal/mol, energy change 28.6 ± 0.7 kcal/mol
→ C=C=O.OCOC(F)(F)F: barrier 72.3 ± 0.7 kcal/mol, energy change 36.4 ± 0.7 kcal/mol
→ C=C(O)OCOC(F)(F)F: barrier 76.4 ± 0.7 kcal/mol, energy change 27.1 ± 0.7 kcal/mol
→ C=O.CC(=O)OC(F)(F)F: barrier 97.5 ± 0.7 kcal/mol, energy change 20.9 ± 0.7 kcal/mol